Lowest calculated barriers found (electronic energies, gas phase; relative to separate molecules; products apart, ions in contact; closed-shell steps only)

# CC(C)(C)[SH+]CB(O)O

| product | barrier (kcal/mol) | reaction energy (kcal/mol) | kind |
|---|---|---|---|
| CC(C)C[SH+]CB(O)O | 47.0 ± 0.6 | 4.3 ± 0.6 |  |
| C.CC(C)=[S+]CB(O)O | 59.7 ± 0.6 | 11.1 ± 0.6 | loss of methane |
| C[SH+]C(C)(C)C.O=BO | 76.4 ± 0.6 | 13.3 ± 0.6 |  |
| C[SH+]C(C)(C)CB(O)O | 116.6 ± 0.7 | 0.7 ± 0.6 |  |

---

# [O-]Cc1ccco1

| product | barrier (kcal/mol) | reaction energy (kcal/mol) | kind |
|---|---|---|---|
| OCc1[c-]cco1 | 23.7 ± 0.3 | 13.6 ± 0.3 | [1,4] hydrogen shift |
| [O-]/C=C\C=C1/CO1 | 38.0 ± 0.3 | 20.2 ± 0.3 |  |
| O[CH-]c1ccco1 | 49.5 ± 0.4 | 17.3 ± 0.3 | [1,2] hydrogen shift |

---

# BrC1=C2SC=C2OO1

| product | barrier (kcal/mol) | reaction energy (kcal/mol) | kind |
|---|---|---|---|
| O=C(Br)C1=[S+]C=C1[O-] | 5.5 ± 2.1 | -65.4 ± 2.1 | ring opening |

---

# CC(C)CCC(C)(Cl)CO

| product | barrier (kcal/mol) | reaction energy (kcal/mol) | kind |
|---|---|---|---|
| C/C(=C\O)CCC(C)C.Cl | 51.6 ± 0.7 | 17.8 ± 0.7 | loss of hydrogen chloride |
| C=C(CO)CCC(C)C.Cl | 54.6 ± 0.7 | 22.9 ± 0.7 | loss of hydrogen chloride |
| C=O.CC(C)CCC(C)Cl | 98.2 ± 0.7 | 21.4 ± 0.7 | loss of formaldehyde |

---

# CNNC(C)C(C)=O

| product | barrier (kcal/mol) | reaction energy (kcal/mol) | kind |
|---|---|---|---|
| CC(=N)C(C)=O.CN | 49.0 ± 0.6 | -9.7 ± 0.6 | loss of methylamine |
| C=C(O)C(C)NNC | 71.7 ± 0.6 | 12.3 ± 0.6 | [1,3] hydrogen shift |

---

# CC=C=NC=N.C[Si]1(O)CN1

| product | barrier (kcal/mol) | reaction energy (kcal/mol) | kind |
|---|---|---|---|
| CC/C(=N/C=N)O[Si]1(C)CN1 | 25.1 ± 0.8 | -31.4 ± 0.8 | addition |

---

# C=C=C(OCC)C(=S)CC

| product | barrier (kcal/mol) | reaction energy (kcal/mol) | kind |
|---|---|---|---|
| C#C/C(OCC)=C(\S)CC | 32.1 ± 0.7 | 3.5 ± 0.7 | [1,5] hydrogen shift |
| CC#CC(=S)CC.CC=O | 48.8 ± 0.7 | 3.8 ± 0.7 | loss of acetaldehyde |

---

# CC1=NC(=O)C(F)NC1

| product | barrier (kcal/mol) | reaction energy (kcal/mol) | kind |
|---|---|---|---|
| CC1=NC(=O)C=NC1.F | 45.8 ± 0.7 | 9.3 ± 0.6 | loss of hydrogen fluoride |
| C=C(C)N=C=O.N=CF | 55.5 ± 0.6 | 15.9 ± 0.6 | retro-[4+2] cycloaddition |
| C=C1CNC(F)C(=O)N1 | 66.3 ± 0.6 | -5.4 ± 0.6 | [1,3] hydrogen shift |
| CC1=N[C@@]2(O)[C@@H](F)N2C1 | 68.9 ± 0.6 | 25.9 ± 0.6 |  |
| CC1=NC(O)=C(F)NC1 | 76.8 ± 0.6 | 15.6 ± 0.6 | [1,3] hydrogen shift |
| C=C1CNC(F)C(O)=N1 | 81.5 ± 0.7 | 5.0 ± 0.6 | [1,5] hydrogen shift |
| C=NC(F)C(=O)/N=C/C | 118.6 ± 0.7 | 21.0 ± 0.6 |  |